[R]CS(=O)(=O)Cl with acetate (substitution at carbon): computed barriers against R (electronic energies, gas phase; relative to the pair in contact; lowest routes found; machine-learned potential, ±4 kJ/mol)

R = isopropyl: CC(=O)[O-].CC(C)CS(=O)(=O)Cl → CC(=O)OCC(C)C.O=S([O-])Cl

barrier, kJ/mol
CC(=O)[O-].CN(C)CS(=O)(=O)Cl → CC(=O)OCN(C)C.O=S([O-])Cl: 6
CC(=O)[O-].O=S(=O)(Cl)Cc1ccccc1 → CC(=O)OCc1ccccc1.O=S([O-])Cl: 65
CC(=O)[O-].O=S(=O)(Cl)Cc1ccncc1 → CC(=O)OCc1ccncc1.O=S([O-])Cl: 70
CC(=O)[O-].O=S(=O)(Cl)Cc1ccc(Cl)cc1 → CC(=O)OCc1ccc(Cl)cc1.O=S([O-])Cl: 71
CC(=O)[O-].O=S(=O)(Cl)CCl → CC(=O)OCCl.O=S([O-])Cl: 72
CC(=O)[O-].CS(=O)(=O)Cl → COC(C)=O.O=S([O-])Cl: 75
CC(=O)[O-].CC(C)CS(=O)(=O)Cl → CC(=O)OCC(C)C.O=S([O-])Cl: 82
CC(=O)[O-].CSCS(=O)(=O)Cl → CSCOC(C)=O.O=S([O-])Cl: 86
C#CCS(=O)(=O)Cl.CC(=O)[O-] → C#CCOC(C)=O.O=S([O-])Cl: 94